Calculated reactions, lowest barriers found (electronic energies, gas phase; relative to the pair in contact; products in contact; closed-shell steps only; machine-learned potential, ±0.05 eV)

From [Br-].c1ccc(Cc2ccccn2)cc1

| product | barrier (eV) | reaction energy (eV) | kind |
|---|---|---|---|
| Brc1ccccn1.[CH2-]c1ccccc1 | 3.60 | 3.05 | substitution at carbon |